Easiest reactions found, calculated (gas phase, no zero-point energy; reactants and products apart; closed-shell steps only; machine-learned potential)

**CO[C@@H]1CC[C@@H](CC#N)C1=O**
→ C=O.N#CCC1CCC=C1O: barrier 59.0 ± 0.8 kcal/mol, reaction energy 19.0 ± 0.8 kcal/mol  (loss of formaldehyde)

**C=C(C)NC=N.C=C([SiH3])SN**
→ C/C(CC(C)([SiH3])SN)=N\C=N: barrier 33.6 ± 0.8 kcal/mol, reaction energy -20.7 ± 0.8 kcal/mol  (addition)
→ C=C([SiH3])SNC(C)(C)NC=N: barrier 44.9 ± 0.8 kcal/mol, reaction energy -22.6 ± 0.8 kcal/mol  (addition)

**NCC1=C(Br)COC1=S**
→ NCC(=C=S)C(Br)C=O: barrier 60.3 ± 0.6 kcal/mol, reaction energy 23.5 ± 0.7 kcal/mol
→ C=C(Br)C1(CN)SC1=O: barrier 60.5 ± 2.1 kcal/mol, reaction energy 19.0 ± 0.6 kcal/mol  ([3,3] sigmatropic shift)
→ SC12NCC1=C(Br)CO2: barrier 68.5 ± 2.1 kcal/mol, reaction energy 42.7 ± 0.6 kcal/mol
→ C=N.SC1=C=C(Br)CO1: barrier 76.3 ± 0.6 kcal/mol, reaction energy 82.9 ± 0.6 kcal/mol
→ NCC(=C=S)/C(Br)=C\O: barrier 79.1 ± 0.6 kcal/mol, reaction energy 29.5 ± 0.6 kcal/mol
→ NCSC1=C=C(Br)CO1: barrier 79.3 ± 0.6 kcal/mol, reaction energy 53.9 ± 0.7 kcal/mol  ([1,3] shift of a group)
→ S=C1OC[C@@H](Br)[C@@]12CN2: barrier 80.8 ± 0.6 kcal/mol, reaction energy 14.5 ± 0.6 kcal/mol
→ NC[C@@]12[C]OC[C@]1(Br)S2: barrier 85.5 ± 2.1 kcal/mol, reaction energy 58.2 ± 0.6 kcal/mol

**FC(=C=S)C1(Br)CS1**
→ FC1=C(Br)CSC1=S: barrier 19.4 ± 0.6 kcal/mol, reaction energy -41.2 ± 0.6 kcal/mol  ([1,3] shift of a group)
→ F/C(C(=S)Br)=C1\CS1: barrier 36.1 ± 0.6 kcal/mol, reaction energy -9.1 ± 0.6 kcal/mol  ([1,3] shift of a group)
→ FC(=C=S)C(=S)CBr: barrier 41.3 ± 0.6 kcal/mol, reaction energy -8.7 ± 0.6 kcal/mol

**Fc1ccc(C=S)cc1**
→ FC1C=CC(=C=S)C=C1: barrier 104.2 ± 0.7 kcal/mol, reaction energy 32.2 ± 0.6 kcal/mol  ([1,5] hydrogen shift)
→ FC1=C=CC(C=S)=CC1: barrier 110.6 ± 0.6 kcal/mol, reaction energy 75.4 ± 0.6 kcal/mol
→ FC1=C=C/C(=C\S)C=C1: barrier 118.3 ± 0.8 kcal/mol, reaction energy 69.5 ± 2.1 kcal/mol  ([1,5] hydrogen shift)

**CC1(CO)C=C(O)OS1**
→ CC(C=C=O)(CO)SO: barrier 52.7 ± 0.6 kcal/mol, reaction energy 5.5 ± 0.7 kcal/mol
→ CC1(CO)CC(=O)OS1: barrier 52.9 ± 0.6 kcal/mol, reaction energy -23.2 ± 0.6 kcal/mol  ([1,3] hydrogen shift)
→ C[C@@]12CO[C@@](O)(C1)OS2: barrier 54.5 ± 0.6 kcal/mol, reaction energy -11.7 ± 0.6 kcal/mol
→ CS/C(=C\C(=O)O)CO: barrier 55.0 ± 0.6 kcal/mol, reaction energy -24.3 ± 0.6 kcal/mol
→ C=O.CC1=CC(O)OS1: barrier 61.9 ± 0.7 kcal/mol, reaction energy 18.3 ± 0.6 kcal/mol  (loss of formaldehyde)
→ C=O.CC1C=C(O)OS1: barrier 93.1 ± 0.6 kcal/mol, reaction energy 21.4 ± 0.6 kcal/mol  (loss of formaldehyde)

**C[C@@H]1C[C@@]1(C)/C=C/CN**
→ C=C(C)/C(C)=C\CCN: barrier 60.7 ± 2.1 kcal/mol, reaction energy -8.7 ± 0.6 kcal/mol
→ C[C@@H]1C[C@@]1(C)/C=[C-]/C[NH3+]: barrier 71.1 ± 0.6 kcal/mol, reaction energy 70.1 ± 0.6 kcal/mol  ([1,3] hydrogen shift)
→ C=C[C@]1(C)C[C@H]1C.C=N: barrier 104.3 ± 0.6 kcal/mol, reaction energy 23.0 ± 0.6 kcal/mol

**CC(C)C(=O)[C@@H]1O[C@H]1C**
→ CCC(=O)C(=O)C(C)C: barrier 54.7 ± 2.0 kcal/mol, reaction energy -23.1 ± 0.4 kcal/mol
→ C=CC(O)C(=O)C(C)C: barrier 62.5 ± 0.4 kcal/mol, reaction energy -10.3 ± 0.4 kcal/mol
→ CC(C)/C(O)=C1\OC1C: barrier 68.9 ± 0.4 kcal/mol, reaction energy 21.6 ± 0.4 kcal/mol  ([1,3] hydrogen shift)
→ C=CO/C=C(/O)C(C)C: barrier 76.9 ± 0.4 kcal/mol, reaction energy 10.4 ± 0.4 kcal/mol

**O=C1CCCC1CCl**
→ C=C1CCCC1=O.Cl: barrier 59.2 ± 0.6 kcal/mol, reaction energy 17.1 ± 0.6 kcal/mol  (loss of hydrogen chloride)
→ O=C1CCCC(Cl)C1: barrier 70.3 ± 0.6 kcal/mol, reaction energy -4.1 ± 0.6 kcal/mol
→ OC1=CCCC1CCl: barrier 76.7 ± 0.6 kcal/mol, reaction energy 11.2 ± 0.6 kcal/mol  ([1,3] hydrogen shift)
→ OC1=C(CCl)CCC1: barrier 78.2 ± 0.6 kcal/mol, reaction energy 10.4 ± 0.6 kcal/mol  ([1,3] hydrogen shift)
→ O=C1CCCCC1Cl: barrier 80.0 ± 0.6 kcal/mol, reaction energy -2.1 ± 0.6 kcal/mol
→ O=CCCC/C=C/Cl: barrier 83.2 ± 0.6 kcal/mol, reaction energy 24.1 ± 0.6 kcal/mol
→ CCCC(=C=O)CCl: barrier 85.0 ± 0.6 kcal/mol, reaction energy 22.7 ± 0.6 kcal/mol
→ O=C=CCCCCCl: barrier 86.8 ± 0.6 kcal/mol, reaction energy 22.9 ± 0.6 kcal/mol
→ O=CCC/C=C/CCl: barrier 89.6 ± 0.6 kcal/mol, reaction energy 22.9 ± 0.6 kcal/mol
→ C=CC/C(O)=C/CCl: barrier 91.7 ± 2.1 kcal/mol, reaction energy 28.2 ± 0.6 kcal/mol
→ O=CCC/C=C\CCl: barrier 92.0 ± 0.6 kcal/mol, reaction energy 23.7 ± 0.6 kcal/mol
→ C=CCC(C=O)CCl: barrier 92.6 ± 0.6 kcal/mol, reaction energy 24.7 ± 0.6 kcal/mol
→ C=CC(CCl)C(=C)O: barrier 93.6 ± 2.1 kcal/mol, reaction energy 29.8 ± 0.6 kcal/mol
→ C=CC(=O)CCCCl: barrier 96.7 ± 2.1 kcal/mol, reaction energy 17.1 ± 0.6 kcal/mol
→ O[C@@]12CC[C@@H]1[C@H]2CCl: barrier 99.5 ± 2.1 kcal/mol, reaction energy 42.9 ± 0.6 kcal/mol

**C=C1NC/C1=C/C**
→ C=CC1=C(C)NC1: barrier 40.4 ± 0.5 kcal/mol, reaction energy 0.8 ± 0.5 kcal/mol  ([1,5] hydrogen shift)
→ C/C=C1/CN2CC12: barrier 76.6 ± 0.6 kcal/mol, reaction energy 15.8 ± 0.5 kcal/mol
→ CC1CC2=C1CN2: barrier 78.8 ± 0.5 kcal/mol, reaction energy 46.7 ± 0.5 kcal/mol  (ring closure (ring of 4))
→ C#C/C(=C\C)CN: barrier 83.1 ± 0.5 kcal/mol, reaction energy 4.5 ± 0.5 kcal/mol
→ C=C1N2CC12CC: barrier 89.5 ± 0.5 kcal/mol, reaction energy 24.8 ± 0.5 kcal/mol
→ C=C[C@@]12CN[C@@H]1C2: barrier 92.7 ± 0.5 kcal/mol, reaction energy 15.2 ± 0.5 kcal/mol

**C=C(F)/C(C)=C/N/C(C)=C\S**
→ C=C(F)C(=C)[C@@H]1N[C@]1(C)CS: barrier 59.2 ± 0.8 kcal/mol, reaction energy 16.9 ± 0.8 kcal/mol

**[C]1CCN=N1**
→ C1=CN=NC1: barrier 6.8 ± 2.0 kcal/mol, reaction energy -73.4 ± 2.0 kcal/mol  ([1,2] hydrogen shift)
→ C=C=NN=C: barrier 10.0 ± 2.0 kcal/mol, reaction energy -45.5 ± 2.0 kcal/mol  (ring opening)
→ C1[C@@H]2N=N[C@H]12: barrier 20.0 ± 2.0 kcal/mol, reaction energy -27.4 ± 2.0 kcal/mol